Ring closure (ring of 4): 12 computed examples (gas phase, electronic energies; closed-shell steps only)

barrier, reaction energy in kcal/mol
C=C(N=O)/C(C)=N/C → C/N=C(\C)C1=NOC1: 30.4 ± 0.6, -6.5 ± 0.6
C/C(S)=[NH+]\CN → CC1(S)NC[NH2+]1: 33.0 ± 0.4, +23.2 ± 0.4
C=C(C=C=S)CS → S=C1C=C(CS)C1: 33.5 ± 0.5, +1.4 ± 0.5
C=N/C=C(\CCC)N=C → C=NC1CN=C1CCC: 34.8 ± 0.6, +5.2 ± 0.6
C/C=N/C(=N)SN → CC1N=C(SN)N1: 37.0 ± 0.5, +13.8 ± 0.5
C=C(N=O)/C(C)=N/C → CC1=C(N=O)CN1C: 37.1 ± 0.6, +7.8 ± 0.6
C=NC(=C)C1(F)C=CC1 → FC1(C2=NCC2)C=CC1: 38.1 ± 0.6, +2.3 ± 0.6
C=C(O)/N=C(/O)Cl → OC1=NC(O)(Cl)C1: 38.5 ± 0.5, +0.2 ± 0.5
C=N/C=C(\CCC)N=C → C=NC1(CCC)C=NC1: 42.0 ± 0.6, +9.8 ± 0.6
O=C=C1N=C(O)CCC1Br → O=C1C2=N[C@]1(O)CC[C@H]2Br: 58.5 ± 0.7, +51.9 ± 0.8
C=C1N=CP1/C(C)=C\Cl → C=C1[N-][C@H]2[C@H](Cl)C(C)=[P+]12: 59.3 ± 2.1, +45.3 ± 2.1
C=C1C(=C)C(N)CC1=O → C=C1C(=O)CC2[NH2+]C[C-]12: 68.8 ± 0.6, +67.4 ± 0.6